[R]NC(=O)NC(C)C ([1,3] hydrogen shift): calculated barriers for 7 substituents R (electronic energies, gas phase; lowest routes found; machine-learned potential)

R = vinyl: C=CNC(=O)NC(C)C → C=C/N=C(\[O-])[NH2+]C(C)C

barrier, eV
COc1ccc(NC(=O)NC(C)C)cc1 → COc1ccc(/N=C(\[O-])[NH2+]C(C)C)cc1: 1.97 ± 0.05
CC(C)NC(=O)NCC#N → CC(C)[NH2+]/C([O-])=N/CC#N: 2.03 ± 0.03
C=CNC(=O)NC(C)C → C=C/N=C(\[O-])[NH2+]C(C)C: 2.05 ± 0.03
CC(C)NC(N)=O → CC(C)[NH2+]C(=N)[O-]: 2.12 ± 0.02
CC(C)NC(=O)NS → CC(C)[NH2+]/C([O-])=N/S: 2.14 ± 0.02
COCNC(=O)NC(C)C → COC/N=C(\[O-])[NH2+]C(C)C: 2.15 ± 0.03
CC(C)NC(=O)NC1CC1 → CC(C)[NH2+]/C([O-])=N/C1CC1: 2.17 ± 0.03